Calculated reactions, lowest barriers found (electronic energies, gas phase; products apart; ±3 kJ/mol)

reactant: C#CCC(C#CCl)SC
product: C#CCC=C=CCl.C=S
barrier: 176 kJ/mol
reaction energy: 87 kJ/mol